Loss of ethane: 4 computed examples (electronic energies, gas phase; products apart; closed-shell steps only; from a machine-learned potential)

(barrier, reaction energy; kcal/mol)
CCO/C(F)=C\C=O → CC.O=C=CC(=O)F: 59.3 ± 0.6, -10.1 ± 0.6
CCN(CO)CF → CC.OC/N=C/F: 90.0 ± 2.1, 12.6 ± 0.5
CCC(O)=C=C(O)OC → CC.COC(O)=C=C=O: 90.7 ± 0.4, 0.2 ± 0.4
CCN1CC=CB1C → CB1C=CC=N1.CC: 119.6 ± 2.1, 43.9 ± 0.6